Loss of hydrogen fluoride: 10 computed examples (gas phase, no zero-point energy; products apart; closed-shell steps only; from a machine-learned potential, ±0.6 kcal/mol)

reaction energy, barrier in kcal/mol
CBC[C@@H](C)[C@@](F)(CC)NC>>CBCC(C)/C(CC)=N\C.F  17.1  38.1
CC(C)(F)C(F)NCBr>>CC(C)(F)/C=N/CBr.F  16.5  48.8
C=C(P(C)C)C(C)(O)F>>C=C(O)C(=C)P(C)C.F  20.3  54.4
CCC(C)(F)COC>>CC/C(C)=C\OC.F  15.1  59.2
CCC(C)(F)COC>>CC/C(C)=C/OC.F  14.9  59.3
C[C@@H](O)[C@](C)(F)CO>>C/C(=C/O)C(C)O.F  11.6  61.5
C=C(F)CCCC>>C=C=CCCC.F  26.9  74.8
C=C(F)[C@@H]1C[C@@]1(C)F>>C=C(F)C1=C(C)C1.F  32.6  75.1
C=C(F)[C@@H]1C[C@@]1(C)F>>C=C=C1CC1(C)F.F  36.6  81.7
CC[C@@H]1CCN=C[C@H]1F>>CC[C@@H]1C[C@@H]2N=C[C@H]12.F  42.2  101.0